Easiest reactions found, calculated (gas phase, electronic energies; products apart; closed-shell steps only; ±0.7 kcal/mol)

**C=CC(CC[SiH3])C(=C)C[SiH3]**
1. C=C(/C=C\C)C[SiH3].C=C[SiH3]; ΔE = 22 kcal/mol; barrier 60 kcal/mol
2. C=C(C[SiH3])C1(CC[SiH3])CC1; ΔE = 4 kcal/mol; barrier 69 kcal/mol
3. C#C.C/C(=C\CC[SiH3])C[SiH3]; ΔE = 38 kcal/mol; barrier 73 kcal/mol